Isomers, calculated energies in kcal/mol (gas phase, no zero-point energy; best shapes found)

Cc1ccc(C(N)N)[nH]1  0
CC1=NC(C(N)N)C=C1  13 ± 1
CC1=CCC(C(N)N)=N1  14 ± 1

N#Cc1ccc(C([O-])O)cc1  0
N#Cc1ccc(CO[O-])cc1  71 ± 1
N#Cc1c[c-]c(COO)cc1  83 ± 1
N#CC1=CC2OOCC2=C[CH-]1  86 ± 1

C/C=N/SC(C)(N)C(O)=S  0
C/C=N/SC(C)(N)C(=O)S  0
CCN1SC(=O)C(C)(N)S1  1 ± 1
C/C=N/S[C@]1(C)N[C@@]1(O)S  27 ± 1

C=C(COC(C)Br)C(=S)NC  0
C/N=C1\SC[C@H]1CO[C@H](C)Br  6 ± 1
C/N=C1\S[C@]1(C)CO[C@@H](C)Br  15 ± 1
C=C(COC(C)Br)/C(S)=N\C  18 ± 1

C=NCC(C)(Cl)C=O  0
C[C@]1(Cl)CN2C[C@@H]1O2  41 ± 1
CC12CN(O)C[C-]1[Cl+]2  102 ± 1

S=C1CCCC=C1Br  0
SC1=C(Br)C=CCC1  1 ± 1
SC1=C(Br)CCC=C1  2 ± 1
SC1=CCCC=C1Br  6 ± 1
SC1=C(Br)C[C@H]2C[C@@H]12  13 ± 1
S[C@]12C=CC[C@H]1[C@@H]2Br  18 ± 1
BrC12CCCC=C1S2  24 ± 1

CSC1(CF)N=NS1  0
C/N=C(\CF)SN=S  2 ± 2
CN(N=S)C(=S)CF  2 ± 1
CS/C(CF)=N/N=S  4 ± 2
CN(N=S)/C(S)=C\F  6 ± 1
CN(N=S)/C(S)=C/F  7 ± 1
CN1N2SC1(CF)S2  55 ± 1

O=C1C=CCC(Br)=C1O  0
O=C1C(O)=CC=CC1Br  5 ± 1
O=CC1(Br)CC=CC1=O  8 ± 1
O=C1C=CCC(Br)C1=O  9 ± 1
O=CC(=O)/C=C\C=C\Br  29 ± 1

C[C@@H]1O[C@H](CBr)[C@@H](S)[C@@H]1N  0
C[C@H](O/C=C\Br)[C@@H](N)CS  20 ± 1
C[C-](O/C=C\Br)C([NH3+])CS  83 ± 1

C=C=C1O[SiH2]CN1NCC  0
C#CC1O[SiH2]CN1NCC  5 ± 1
C#CC(=O)N(C[SiH3])NCC  21 ± 1
C=C=C([O-])/[N+](=C/[SiH3])NCC  51 ± 1
C=C=C([O-])/[N+](C[SiH3])=N\CC  57 ± 1